Calculated relative energies of isomers, kcal/mol (electronic energies, gas phase; best shapes found; from a machine-learned potential)

| isomer | energy |
|---|---|
| C/[O+]=C/N=C=C1CC1 | 0.0 |
| C/[O+]=C\N=C/C1=CC1 | 7.1 ± 0.6 |
| COC[N+]#CC1=CC1 | 16.6 ± 0.6 |
| COC[NH+]=C=C1C=C1 | 23.1 ± 0.6 |
| C[O+]1CN=C1C1=CC1 | 44.0 ± 0.6 |

| isomer | energy |
|---|---|
| NC(=S)/C(CCC(O)=S)=N/O | 0.0 |
| NC1(S)SC(=O)CC/C1=N\O | 4.1 ± 0.8 |
| [NH3+]C1([S-])SC(=O)CC/C1=N\O | 18.9 ± 0.8 |

| isomer | energy |
|---|---|
| [C-]#[N+]CCC(O)CCC | 0.0 |
| C=N/C=C\C(O)CCC | 3.5 ± 0.6 |
| CCC[C@@H](O)[C@H]1C=NC1 | 10.0 ± 0.6 |

| isomer | energy |
|---|---|
| CN(C)C(C)(C)C(=N)O | 0.0 |
| CN(C)C(=N)C(C)(C)O | 5.5 ± 0.6 |
| C/N=C(/NC)C(C)(C)O | 5.5 ± 0.6 |

| isomer | energy |
|---|---|
| N#CC1(Cl)CCCC1 | 0.0 |
| N#CC1(CCl)CCC1 | 17.4 ± 0.6 |
| N=C1[C@@H]2CC[C@@]1(Cl)C2 | 24.8 ± 0.6 |
| N=C1[C@@H]2CCC[C@]12Cl | 34.2 ± 0.6 |
| ClC1=NC12CCCC2 | 37.5 ± 0.6 |
| C=CCCC(Cl)=C=N | 44.9 ± 0.6 |

| isomer | energy |
|---|---|
| C#C/C=C\C([O-])(O)OC | 0.0 |
| [CH-]=C=CC(O)C(=O)OC | 1.2 ± 0.4 |
| [CH-]=C(O)/C=C\C(=O)OC | 1.8 ± 0.4 |